Calculated start, saddle point and product (gas phase, no zero-point energy; from a machine-learned potential, ±0.6 kcal/mol)

C/C=C1/[C@H](C=O)[C@@]1(Cl)Br → CC1OC=C/C1=C(/Cl)Br ([3,5] sigmatropic shift)

Reactant (Å):
C 1.61 -1.02 -1.54
C 0.29 -0.35 -1.35
C -0.26 -0.17 -0.16
C -1.32 0.44 0.66
C -1.43 1.92 0.78
O -0.74 2.70 0.18
C -0.09 -0.27 1.26
Cl 1.14 0.68 2.07
Br -0.39 -1.96 2.12
H 1.52 -1.87 -2.22
H 2.01 -1.37 -0.59
H 2.33 -0.32 -1.98
H -0.24 0.00 -2.23
H -2.25 -0.11 0.81
H -2.20 2.28 1.49

Transition state (Å), 43.4 kcal/mol above it:
C 1.63 0.16 -1.32
C 0.15 0.21 -1.01
C -0.45 -0.91 -0.21
C -1.55 -0.15 0.61
C -1.26 1.19 0.46
O -0.17 1.46 -0.26
C -0.11 -1.00 1.13
Cl 1.20 -0.20 1.98
Br -0.76 -2.45 2.20
H 1.82 -0.69 -1.97
H 2.23 0.06 -0.42
H 1.92 1.07 -1.84
H -0.42 0.32 -1.93
H -2.46 -0.53 1.04
H -1.81 2.04 0.84

Product (Å), at -29.5 kcal/mol:
C 1.53 1.05 -0.24
C 0.34 0.31 -0.82
C -0.31 -0.65 0.15
C -1.59 -0.06 0.50
C -1.73 1.03 -0.27
O -0.70 1.29 -1.10
C 0.21 -1.82 0.56
Cl 1.70 -2.42 -0.04
Br -0.67 -2.93 1.79
H 2.34 0.35 -0.04
H 1.24 1.54 0.69
H 1.87 1.80 -0.95
H 0.59 -0.18 -1.76
H -2.30 -0.44 1.21
H -2.55 1.72 -0.34

Bond lengths, start to saddle to product (Å; atoms in order): C4–C7 1.55, 1.75, 2.51; C2–O6 3.57, 1.49, 1.45